Lowest calculated barriers found (electronic energies, gas phase; relative to separate molecules; machine-learned potential)

Reactant: C#CC(C)=C=O.CO
Product: C=C=C(C)C(=O)OC
Reaction energy: -44.1 ± 0.3 kcal/mol
Barrier: 23.9 ± 0.4 kcal/mol

Reactant: C#CC(C)=C=O.CO
Product: C#CC(C)C(=O)OC
Reaction energy: -38.8 ± 0.3 kcal/mol
Barrier: 36.8 ± 0.3 kcal/mol

* * *

Reactant: CN=[N+]=[N-].O=C=CCC1CO1
Product: CN1N=N[C@H](C[C@@H]2CO2)C1=O
Reaction energy: -46.0 ± 0.8 kcal/mol
Barrier: 22.7 ± 0.8 kcal/mol

Reactant: CN=[N+]=[N-].O=C=CCC1CO1
Product: CN1N=N[C@H](C[C@H]2CO2)C1=O
Reaction energy: -46.8 ± 0.8 kcal/mol
Barrier: 22.8 ± 0.8 kcal/mol

* * *

Reactant: CC(=C=O)CO.COO
Product: COOC(=O)C(C)CO
Reaction energy: -38.7 ± 0.4 kcal/mol
Barrier: 35.9 ± 0.4 kcal/mol